Addition, calculated reaction energy (electronic energies, gas phase; relative to separate molecules; closed-shell steps only; ±0.03 eV)

(reaction energy; eV)
CC(O)N=C=O.O/N=C(\F)Cl | C[C@@H](N=C=O)O[C@@](F)(Cl)NO | -0.73
C#COCOC.C=C=NC#CC | C=C=NC(=C=C)C(=C)OCOC | -2.27
CC(O)N=C=O.O/N=C(\F)Cl | CC(O)NC(=O)O/N=C(\F)Cl | -0.84
C=C=C=C(N)Br.CC(F)CC=O | C=C/C(O/C=C\C(C)F)=C(/N)Br | -1.18
BC=C=O.COSC(C)F | BCC(=O)C(C)(F)SOC | -0.39
C=C1NCO1.NCC(=S)CBr | S=C(CBr)CNCC1NCO1 | -0.64
CN/C=C\N=O.N[SiH](O)CCl | CNC[C@@H](N=O)N[Si@H](O)CCl | -0.08
CC1=CCC1C.FCC1=NNC1 | C[C@@H]1CC[C@@]1(C)[C@]1(CF)CN=N1 | -1.23